Easiest reactions found, calculated (electronic energies, gas phase; reactants and products apart; ±0.03 eV)

{
 "reactant": "COC(O)C=O.N1C2NP12",
 "reactions_ev": [
  {
   "product": "CO[C@@H](O)[C@H](O)N1[C@@H]2NP21",
   "reaction_energy": -0.7,
   "barrier": 1.1,
   "type": "addition"
  }
 ]
}

{
 "reactant": "C=CNCS.CC1=CC1=S",
 "reactions_ev": [
  {
   "product": "CC1=C([S-])C1C/C=[NH+]/CS",
   "reaction_energy": -0.23,
   "barrier": 0.39,
   "type": "addition"
  },
  {
   "product": "CC1=C2S[C@@H](NCS)C[C@@H]12",
   "reaction_energy": -0.37,
   "barrier": 0.51,
   "type": "[4+2] cycloaddition"
  },
  {
   "product": "C=C1C(=S)[C@@H]1[C@H](C)NCS",
   "reaction_energy": -0.49,
   "barrier": 1.38,
   "type": "addition"
  },
  {
   "product": "C=C(NCS)C1(C)C=C1S",
   "reaction_energy": -0.44,
   "barrier": 2.04,
   "type": "addition"
  }
 ]
}

{
 "reactant": "C[C@@H]1N[C@H]1O.OC/N=C1/CN1",
 "reactions_ev": [
  {
   "product": "C[C@H]1[C@H](O)N1/C(CN)=N\\CO",
   "reaction_energy": -1.97,
   "barrier": 1.35
  }
 ]
}

{
 "reactant": "C=C(/C(=C\\Br)CN)C(C)Br",
 "reactions_ev": [
  {
   "product": "C[C@@H](Br)C1=C(CN)[C@H](Br)C1",
   "reaction_energy": 0.01,
   "barrier": 2.16,
   "type": "ring closure (ring of 4)"
  },
  {
   "product": "Br.C=CC(=C)/C(=C\\Br)CN",
   "reaction_energy": 0.88,
   "barrier": 2.32,
   "type": "loss of hydrogen bromide"
  }
 ]
}

{
 "reactant": "CC1=NCNS1.NPC(S)CO",
 "reactions_ev": [
  {
   "product": "C/C(=N/CNS)SC(CO)PN",
   "reaction_energy": 0.16,
   "barrier": 2.03
  }
 ]
}

{
 "reactant": "C[C@@H]1NC[C@@](C)(O)CO1",
 "reactions_ev": [
  {
   "product": "C/C=N/CC(C)(O)CO",
   "reaction_energy": 0.23,
   "barrier": 2.15
  },
  {
   "product": "C=C1CNC(C)OC1.O",
   "reaction_energy": 0.74,
   "barrier": 3.22,
   "type": "loss of water"
  },
  {
   "product": "CC1=COC(C)NC1.O",
   "reaction_energy": 0.47,
   "barrier": 3.26,
   "type": "loss of water"
  },
  {
   "product": "CC1=CNC(C)OC1.O",
   "reaction_energy": 0.49,
   "barrier": 3.39,
   "type": "loss of water"
  },
  {
   "product": "CNC(C)OCC(C)=O",
   "reaction_energy": 0.53,
   "barrier": 3.88
  },
  {
   "product": "C.CC1NCC(=O)CO1",
   "reaction_energy": 0.57,
   "barrier": 3.98,
   "type": "loss of methane"
  },
  {
   "product": "COC(C)NCC(C)=O",
   "reaction_energy": 0.5,
   "barrier": 4.43
  }
 ]
}